Computed reactions, easiest found (electronic energies, gas phase; products apart; closed-shell steps only)

reaction, barrier, reaction energy (kcal/mol)
CC1CCSCC1>>C=CC(C)CCS  78.8 ± 2.1  +21.7 ± 0.5
CC1CCSCC1>>C[C@H]1CCS[C@@H]1C  95.9 ± 0.5  +0.4 ± 0.5
CC1CCSCC1>>CC1(CCS)CC1  100.5 ± 0.5  +26.2 ± 0.5
CC1CCSCC1>>C/C=C/CS.C=C  131.7 ± 2.1  +46.0 ± 0.5
N=C(N)Cc1ccc(F)cc1>>NC(N)=Cc1ccc(F)cc1  59.4 ± 0.8  +5.9 ± 0.8
N=C(N)Cc1ccc(F)cc1>>N.N#CCc1ccc(F)cc1  65.9 ± 0.8  +10.6 ± 0.8
N=C(N)Cc1ccc(F)cc1>>N=C1CC2(C=CC(F)=CC2)N1  79.4 ± 2.1  +40.7 ± 0.8
N=C(N)Cc1ccc(F)cc1>>N=C1C[C@H]2C=CC(F)=C[C@@H]2N1  89.2 ± 2.1  +28.0 ± 0.8
N=C(N)Cc1ccc(F)cc1>>Cc1ccc(F)cc1.N=C=N  102.2 ± 0.8  +22.2 ± 0.8
N=C(N)Cc1ccc(F)cc1>>N=C1CC2=CCC(F)(C=C2)N1  111.1 ± 0.8  +56.0 ± 0.8
CCC1=CCOC2=CB12>>C=C/C(=B/C=C=O)CC  20.2 ± 0.7  -19.7 ± 0.6
BrC1=NCC2N=C12>>[C-]#[N+]C1CN=C1Br  35.1 ± 0.5  -22.0 ± 0.5
BrC1=NCC2N=C12>>BrC1=C2NC2C=N1  42.8 ± 0.5  +9.6 ± 0.5
BrC1=NCC2N=C12>>C=N/C(Br)=C1C=N\1  49.5 ± 0.5  +1.2 ± 0.6